Computed reactions, easiest found (electronic energies, gas phase; products apart; machine-learned potential, ±3 kJ/mol)

Reactions of CC(Br)/N=C/C(C)(C)O

| product | reaction energy (kJ/mol) | barrier (kJ/mol) |
|---|---|---|
| C[C@H](Br)N[C@H]1OC1(C)C | +57 | 210 |
| C=C(C)/C=N/C(C)Br.O | +65 | 308 |
| CC(C)=C=NC(C)Br.O | +105 | 343 |
| C.CC(=O)/C=N/C(C)Br | +50 | 397 |